Substituent effects on [R]CN=C=O with imidazole (addition), computed (gas phase, electronic energies; relative to separate molecules; lowest routes found; ±3 kJ/mol)

R = ethyl: CCCN=C=O.c1c[nH]cn1 → CC/C=N\C(=O)C1CN=CN1

R,barrier / kJ/mol,reaction energy / kJ/mol
mercapto,178,9
vinyl,183,13
ethyl,187,29
fluoromethyl,189,42
H,193,46